Computed reactions, easiest found (electronic energies, gas phase; products apart; closed-shell steps only; machine-learned potential)

reaction, barrier, reaction energy (kcal/mol)
C[C@H](NN)N(C)[C@@H](N)O >> CC(NN)N(C)C=O.N  42.9 ± 0.7  -4.2 ± 0.6
C/C(=N\CC(C)(O)Cl)[SiH2]O >> CC(=O)CNC(C)(Cl)[SiH2]O  18.9 ± 0.7  -7.1 ± 0.7
C/C(=N\CC(C)(O)Cl)[SiH2]O >> CC(=O)C/N=C(\C)[SiH2]O.Cl  37.3 ± 0.7  12.2 ± 0.7
C/C(=N\CC(C)(O)Cl)[SiH2]O >> C/C(O)=C\N=C(/C)[SiH2]O.Cl  41.8 ± 0.7  16.3 ± 0.7
C/C(=N\CC(C)(O)Cl)[SiH2]O >> C=C(O)Cl.C=NC(C)[SiH2]O  71.5 ± 0.7  35.1 ± 0.7
C/C(=N\CC(C)(O)Cl)[SiH2]O >> C/C(Cl)=C\N=C(/C)[SiH2]O.O  75.3 ± 0.7  15.7 ± 0.7
C/C(=N\CC(C)(O)Cl)[SiH2]O >> C=C(Cl)C/N=C(\C)[SiH2]O.O  79.1 ± 0.7  22.1 ± 0.7
ClC1=CC=C=N1 >> [C-]#[N+]C1(Cl)C=C1  43.4 ± 2.1  -9.9 ± 2.0
ClC1=CC=C=N1 >> ClC1C#[N+][C-]=C1  50.6 ± 2.0  28.8 ± 2.0
ClC1=CC=C=N1 >> ClC1=NC=C=C1  63.8 ± 2.0  1.8 ± 2.1
CCC1OC1(OC)OC >> CCC(C=O)(OC)OC  40.1 ± 0.4  -11.1 ± 0.4
CCC1OC1(OC)OC >> CCC(OC)C(=O)OC  51.7 ± 0.4  -31.3 ± 0.4
CCC1OC1(OC)OC >> C/C=C/C(O)(OC)OC  56.0 ± 0.4  -13.2 ± 0.4
CCC1OC1(OC)OC >> C/C=C\C(O)(OC)OC  57.4 ± 0.4  -11.8 ± 0.4
CCC1OC1(OC)OC >> CCC(C)OC(=O)OC  94.4 ± 0.4  -50.1 ± 0.4